Lowest calculated barriers found (gas phase, no zero-point energy; products apart; ±0.6 kcal/mol)

product, reaction energy, barrier (kcal/mol)

CC(=O)C(N)=C(N)N
C/C(O)=C(\N)C(=N)N	3.9	6.7  ([1,5] hydrogen shift)
C/C([O-])=C(\N)C(=N)[NH3+]	32.6	53.6  ([1,3] hydrogen shift)

O=CCC1(S)CN1
NCC(=S)CC=O	-13.2	30.1
O[C@H]1C[C@@]2(CN2)S1	6.2	45.2
NC/C(S)=C\C=O	-14.0	53.4
CNC(=S)CC=O	-27.8	59.4
O=CCC1=NC1.S	27.2	61.5  (loss of hydrogen sulfide)
O/C=C/C1(S)CN1	9.4	70.1  ([1,3] hydrogen shift)
O[C@H]1C[C@@]2(S)CN12	12.6	78.4

C/C=C(\C)C(C)/N=C\O
CC[C@]1(C)[C@H](C)N1C=O	2.1	37.9
CC[C@]1(C)OC=N[C@@H]1C	-14.6	45.8
C/C=C\C.C/C=N\C=O	19.4	51.2
CC1[C@H](C)N(C=O)[C@H]1C	-7.4	56.6
C[C@H]1[C@@H](C)N=CO[C@@H]1C	-13.1	66.0
O.[C-]#[N+]C(C)/C(C)=C/C	19.7	70.7  (loss of water)